Isomers by computed energy, kcal/mol (gas phase, no zero-point energy; best shapes found; from a machine-learned potential, ±0.6 kcal/mol)

| isomer | energy |
|---|---|
| CN(/C=C/C(=O)O)CS | 0.0 |
| C/[N+](=C/CC(=O)O)C[S-] | 25.1 |
| C[NH+](/C=C/C(=O)O)C[S-] | 34.2 |
| CN(C=C=C(O)O)CS | 47.0 |

| isomer | energy |
|---|---|
| NOC1=CCSc2sncc21 | 0.0 |
| C=C1Sc2sncc2C1ON | 9.5 |
| NO[C@@]12C[C@@H]1Sc1sncc12 | 16.6 |
| C=C/C(ON)=C1/C=NSC1=S | 25.9 |

| isomer | energy |
|---|---|
| C[C@@H]1CCN(N)[C@@H]1S | 0.0 |
| CC1CCN(CS)N1 | 3.4 |
| NN1CCCCSC1 | 4.6 |
| C=CCCN(N)CS | 22.0 |
| C=CCC[NH+](N)C[S-] | 37.8 |
| C=CCCN([NH3+])[CH-]S | 85.0 |

| isomer | energy |
|---|---|
| CCCCNP=O | 0.0 |
| CC1CCNP1O | 1.1 |
| CC1CC[NH2+]P1[O-] | 15.7 |
| CCCC/N=P\O | 16.3 |
| CC(CC=N)PO | 31.4 |

| isomer | energy |
|---|---|
| C/C=C(C)\C(=N/C)OC | 0.0 |
| C/C=C(C)/C(=N/C)OC | 5.7 |
| COC1=C(C)C(C)N1C | 21.4 |

| isomer | energy |
|---|---|
| CC(N)OCNC=O | 0.0 |
| CC(N)OC/N=C/O | 14.0 |
| CC(N)OCOC=N | 15.8 |